Isomers, calculated energies in kcal/mol (gas phase, electronic energies; best shapes found; from a machine-learned potential, ±0.5 kcal/mol)

| isomer | energy |
|---|---|
| CC1SCNCC1=N | 0.0 |
| C=NC[C@@]1(N)S[C@@H]1C | 13.7 |
| C=NCC(=N)C(C)S | 14.6 |
| C=NC/C(N)=C(/C)S | 16.7 |

---

| isomer | energy |
|---|---|
| COC(=O)/C=C/C(C)(C)C | 0.0 |
| COC(=O)[C@@H]1[C@@H](C)C1(C)C | 5.4 |
| COC(=O)CC1CC1(C)C | 8.5 |
| COC1=CC(C(C)(C)C)O1 | 39.7 |